Calculated relative energies of isomers, kcal/mol (gas phase, electronic energies; best shapes found; machine-learned potential, ±0.6 kcal/mol)

CCC(=O)C(C)CNC  0
CC/C(O)=C(\C)CNC  7
C/C=C(\O)C(C)CNC  7